Isomers by computed energy, kcal/mol (gas phase, electronic energies; best shapes found; from a machine-learned potential, ±0.6 kcal/mol)

CC[C@@]1(Br)C=NC[C@@H]1N  0.0
CC[C@@H]1C(Br)=NC[C@@H]1N  0.5
CCC(C=N)/C(Br)=N\C  17.4
C=N[C@H](Br)[C@H](C=N)CC  18.2
NC1C[NH+]2CCC1[C-]2Br  50.0